Computed barriers and reaction energies (gas phase, electronic energies; reactants and products apart; machine-learned potential)

C=C(F)C(/C(Br)=[CH:2]/CC)=[CH2:1] → C=C(F)C1=C(Br)[CH:2](CC)[CH2:1]1 (ring closure (ring of 4)): formed C1–C2; activation energy 162 ± 3 kJ/mol   energy change 16 ± 3 kJ/mol

CC/C=C(\Br)C(C(F)=[CH2:1])=[CH2:2] → CC/C=C(\Br)C1=C(F)[CH2:1][CH2:2]1 (ring closure (ring of 4)): formed C1–C2; activation energy 176 ± 3 kJ/mol   energy change 21 ± 3 kJ/mol

C=C(F)C(/C(Br)=[CH:2]/C[CH3:3])=[CH2:1] → C=C(F)/C(=C(\Br)[CH:2]1C[CH2:3]1)[CH3:1] (rearrangement): broken C3–H4; formed C1–H4, C2–C3; activation energy 312 ± 3 kJ/mol   energy change 46 ± 3 kJ/mol

C[C@@:1]1([SH:2])[C@H]2CC[N:3]21 → C[C:1](C1CC[NH:3]1)=[S:2] (rearrangement): broken C1–N3, S2–H4; formed N3–H4; activation energy 108 ± 2 kJ/mol   energy change -75 ± 2 kJ/mol

C/[C:2]([BH2:1])=[C:3](/C)[SH:4] → C[CH:2]1[BH-:1]2[C:3]1(C)[SH+:4]2 (rearrangement): broken B1–H5; formed B1–C3, B1–S4, C2–H5; activation energy 202 ± 2 kJ/mol   energy change 58 ± 2 kJ/mol

B/C(C)=[C:1](\[CH3:2])[SH:3] → BC(C)=[C:1]=[CH2:2].[SH2:3] (loss of hydrogen sulfide): broken C1–S3, C2–H4; formed S3–H4; activation energy 342 ± 2 kJ/mol   energy change 147 ± 2 kJ/mol

B/C(=C(/S)[CH3:2])[CH3:1] → BC(C(S)=[CH2:2])=[CH2:1].[H:3][H:4] (loss of hydrogen): broken C1–H3, C2–H4; formed H3–H4; activation energy 375 ± 2 kJ/mol   energy change 171 ± 2 kJ/mol

ClN1N=[C:1]2CN12.O=C1CCC1=[S:2] → [O-]C1=C([S:2][C:1]23CN2[N+](Cl)=N3)CC1 (addition): formed C1–S2; activation energy -15 ± 4 kJ/mol   energy change -68 ± 9 kJ/mol